Computed activation energies (gas phase, electronic energies; machine-learned potential, ±0.6 kcal/mol)

# NCC(OCO)PN

| product | barrier (kcal/mol) |
|---|---|
| C=O.NCC(O)PN | 50.5 |
| NC/C=P/N.OCO | 65.0 |
| N/C=C/PN.OCO | 71.7 |
| C=C(OCO)PN.N | 71.9 |
| NCC1OCOP1N.[H][H] | 72.7 |
| NPNCCOCO | 107.5 |